[1,4] hydrogen shift, calculated (gas phase, no zero-point energy; closed-shell steps only; from a machine-learned potential)

(barrier, reaction energy; kcal/mol)
CNC#CN(C)O>>CNC=C=[N+](C)[O-]  28.4 ± 0.5  -4.0 ± 0.5
COC(C#N)/C=S(/C)[O-]>>[CH2-]OC(C#N)CS(C)=O  33.3 ± 0.6  31.7 ± 0.6
CCCOC(=S)N=S>>CC/C=[O+]/C(=S)N[S-]  37.6 ± 2.1  15.9 ± 2.1
C#C/C=C(/N)C(=C)O>>C#CCC(=[NH2+])C(=C)[O-]  43.5 ± 0.6  15.5 ± 0.6
C=C=NNC>>CC#[N+][N-]C  59.2 ± 0.4  8.3 ± 0.3
C=C=CC1=C(C)NC1>>C=C/C=C1\[CH-][NH+]=C1C  72.0 ± 2.1  24.1 ± 0.6